Isomers by computed energy, kcal/mol (gas phase, no zero-point energy; best shapes found; from a machine-learned potential)

| isomer | energy |
|---|---|
| CC(C=C=S)OBO | 0.0 |
| BOC(C)C(O)=C=S | 55.5 ± 0.6 |
| C[C@H]1OB[C@@H]1[C]SO | 72.3 ± 0.6 |
| C[C@H]1OB[C@H]1[C]SO | 72.3 ± 0.6 |
| BOC(=C=CC)SO | 74.0 ± 0.6 |
| BOC(C)C#CSO | 74.1 ± 0.6 |

| isomer | energy |
|---|---|
| C/C=C(\P)C(C)C#N | 0.0 |
| C=C(C=N)/C(P)=C/C | 19.0 ± 0.6 |
| C/C=C(\P)C1CC1=N | 38.2 ± 0.6 |

| isomer | energy |
|---|---|
| C/C(F)=C(\C)C1CS1 | 0.0 |
| C=C(F)/C(C)=C/SC | 1.4 ± 0.6 |
| CSC1CC(F)=C1C | 11.0 ± 0.6 |
| CS[C]/C(C)=C(\C)F | 37.0 ± 0.6 |

| isomer | energy |
|---|---|
| CC(N)C=P | 0.0 |
| C=CC(N)P | 4.3 ± 0.3 |
| C[C@H]1N[C@H]1P | 12.4 ± 0.3 |
| C/C=[NH+]/[CH-]P | 29.4 ± 0.3 |

| isomer | energy |
|---|---|
| CC1CC(=N)/C1=N\CO | 0.0 |
| C=C(N)/C(=C/C)N1CO1 | 47.1 ± 0.7 |
| CC1CC(N)=C1N1CO1 | 50.2 ± 0.7 |

| isomer | energy |
|---|---|
| CCC1(CS)CCCN1C | 0.0 |
| CCCN(C)/C(=C\S)CC | 13.9 ± 0.7 |
| CCC1(CS)C[CH-]C[NH+]1C | 73.3 ± 0.7 |

| isomer | energy |
|---|---|
| CC[C@H]1CO[C@H](C)O1 | 0.0 |
| C[C@H]1[C@@H](C)OC[C@H]1O | 0.5 ± 0.3 |
| C=COCC(O)CC | 14.5 ± 0.3 |
| CC[C@]1(O)CO[C@H]1C | 15.0 ± 0.3 |

| isomer | energy |
|---|---|
| CC(C)N1[C]C(F)CC1 | 0.0 |
| CCN1[C][C@H](F)C[C@@H]1C | 0.3 ± 0.6 |
| CCN(C#CF)C(C)C | 27.7 ± 0.6 |

| isomer | energy |
|---|---|
| OCC1=NCC(Br)=CC1 | 0.0 |
| C=C(Br)/C=N/C(=C)CO | 24.8 ± 0.7 |
| C=C(Br)C1CC(CO)=N1 | 26.9 ± 0.6 |

| isomer | energy |
|---|---|
| CO/C(=C\CCC#N)OCN | 0.0 |
| C=C(CC#N)C(OC)OCN | 2.0 ± 0.8 |
| CO[C@]1(OCN)C[C@H]1CC#N | 10.2 ± 0.8 |
| CO[C@]12C[C@H]1C[C]N[C@@H](N)O2 | 49.7 ± 0.8 |